Calculated reaction energies (gas phase, no zero-point energy; products in contact; closed-shell steps only)

{"reactant": "C=C([O-])CN(C)C", "reactions_kcal_mol": [{"product": "CN1CC(C)([O-])C1", "reaction_energy": 16.9, "error": 0.5}, {"product": "C=C(O)[CH-]N(C)C", "reaction_energy": 29.0, "error": 0.5, "type": "[1,3] hydrogen shift"}, {"product": "[CH-]=C(O)CN(C)C", "reaction_energy": 41.4, "error": 0.5, "type": "[1,3] hydrogen shift"}, {"product": "C#C[O-].CN(C)C", "reaction_energy": 20.0, "error": 0.5}]}

{"reactant": "C=C1OBCC1C", "reactions_kcal_mol": [{"product": "BOC(=C)C(=C)C", "reaction_energy": 25.3, "error": 0.5}, {"product": "C[C@]12CBO[C@H]1C2", "reaction_energy": 10.4, "error": 0.5}, {"product": "C#CC(C)CBO", "reaction_energy": 22.8, "error": 0.5}, {"product": "C[C@]12C[C@H]1CBO2", "reaction_energy": 8.1, "error": 0.5}, {"product": "C=C=C(C)CBO", "reaction_energy": 20.0, "error": 0.5}, {"product": "C[C-]1O[B+]CC1C", "reaction_energy": 71.1, "error": 2.1, "type": "[1,4] hydrogen shift"}, {"product": "C=CC(C)CB=O", "reaction_energy": -10.1, "error": 0.5}, {"product": "C=CC(=C)OBC", "reaction_energy": 15.3, "error": 0.5}]}

{"reactant": "CC(=O)C/C=C(/C)[O-]", "reactions_kcal_mol": [{"product": "C=C([O-])C/C=C(/C)O", "reaction_energy": 5.0, "error": 0.3, "type": "[1,6] hydrogen shift"}, {"product": "C/C(O)=C/C=C(\\C)[O-]", "reaction_energy": 11.1, "error": 0.3, "type": "[1,4] hydrogen shift"}, {"product": "[CH2-]/C=C(/C)OC(C)=O", "reaction_energy": 34.7, "error": 0.3, "type": "[1,4] shift of a group"}, {"product": "[CH2-]/C(O)=C/CC(C)=O", "reaction_energy": 34.2, "error": 0.3, "type": "[1,3] hydrogen shift"}, {"product": "C.Cc1ccc([O-])o1", "reaction_energy": 2.1, "error": 0.4, "type": "loss of methane"}, {"product": "C=C([O-])[C@H]1C[C@]1(C)O", "reaction_energy": 28.2, "error": 0.3}, {"product": "CC(=O)C/[C-]=C(/C)O", "reaction_energy": 44.2, "error": 0.3}]}

{"reactant": "CC(=O)C/C=C(\\[O-])CB(O)O", "reactions_kcal_mol": [{"product": "C=C([O-])C/C=C(\\O)CB(O)O", "reaction_energy": 23.6, "error": 0.8, "type": "[1,6] hydrogen shift"}, {"product": "CC(=O)C/C=C(\\O)C=[B-](O)O", "reaction_energy": 24.2, "error": 0.8, "type": "[1,3] hydrogen shift"}, {"product": "C[C@H]1C=C[C@]([O-])(CB(O)O)O1", "reaction_energy": 19.8, "error": 0.8}, {"product": "CC1(O)C=C(CB([O-])O)OC1", "reaction_energy": 18.5, "error": 0.8}, {"product": "CC(=O)C/[C-]=C(\\O)CB(O)O", "reaction_energy": 54.0, "error": 0.8}]}